Calculated relative energies of isomers, kcal/mol (gas phase, electronic energies; best shapes found; machine-learned potential)

CP1CCC1=O < CPCC=C=O < CP1CC=C1O < C=PCCC=O
0.0, 10.2 ± 0.4, 11.3 ± 0.4, 12.5 ± 0.4

---

C=C(F)C(C)C(=O)CS < C=C(F)/C(C)=C(\O)CS < C=C(F)[C@@H](C)[C@]1(O)CS1
0.0, 5.4 ± 0.6, 7.6 ± 0.6

---

CCC1=CC(=O)S1 < OC(=S)C=C1CC1 < O=C=CC1(S)CC1 < OC1=CC2(CC2)S1
0.0, 19.5 ± 0.5, 20.2 ± 0.5, 30.2 ± 0.5

---

C/C=C/N=C(/C#N)C=O < C=C(C)/N=C(/C#N)C=O < C=CC/N=C(\C#N)C=O < C=CCNC(=C=O)C#N < CC1CN1C(=C=O)C#N
0.0, 1.4 ± 0.6, 2.9 ± 0.6, 11.2 ± 0.6, 16.8 ± 0.6

---

C/C=C/C=[NH2+] < C1=C[NH2+]CC1 < [NH2+]=CC1CC1 < C=C/C=C\[NH3+] < CCC=C=[NH2+] < [NH3+]C=C1CC1 < C=C([CH2+])CN
0.0, 3.1 ± 0.4, 13.6 ± 0.4, 19.8 ± 0.4, 29.1 ± 0.4, 35.1 ± 0.4, 56.0 ± 0.4

---

CC1(OO)N=C(CN)SS1 < CC(/N=C/C=[NH2+])(OO)S[S-] < CC(N=C=CN)(OO)SS
0.0, 32.6 ± 0.8, 35.8 ± 0.7